Calculated relative energies of isomers, kJ/mol (electronic energies, gas phase; best shapes found; ±2 kJ/mol)

isomer,energy
CB1S[C@@H](N)[C@H](C)C[C@@H]1O,0
CB1S[C@@H](N)[C@H](C)C[C@H]1O,3
CB(S)C(O)C/C(C)=C/N,56
CB(S)[C@@H](O)C[C@@H](C)C=N,57

---

isomer,energy
OC(Cl)c1cccs1,0
O=CC1(Cl)CC=CS1,59
O/C(Cl)=C1\C=CCS1,64
O/C=C1\SC=CC1Cl,72
Cl[C@@H]1O[C@@]12C=CCS2,133
O=CC1C=C[CH-][S+]1Cl,169